C#CC1=CCC1 with 6 partners: lowest computed barriers found (gas phase, electronic energies; relative to separate molecules; machine-learned potential)

barrier and reaction energy in kcal/mol
1,3-butadiene → C1=CCC(C2=CCC2)=CC1   23.2 ± 0.4   -61.4 ± 0.4
hydrogen sulfide → C=C=C1CCC1S   40.0 ± 0.5   -22.0 ± 0.5
dimethylamine → C#C[C@H]1CC[C@@H]1N(C)C   40.4 ± 0.6   -24.6 ± 0.6
phosphine → C=C=C1CCC1P   38.5 ± 2.1   -25.6 ± 0.5
2-methoxybutadiene → C#C[C@]12CC[C@H]1CC=C(OC)C2   23.2 ± 0.5   -44.5 ± 0.5
ammonia → [NH3+]/C=[C-]/C1=CCC1   39.4 ± 0.5   34.9 ± 0.5